Lowest calculated barriers found (gas phase, no zero-point energy; reactants and products apart; closed-shell steps only; ±0.8 kcal/mol)

Reactant: ClC1C=CCN1.O=C(F)OCF
Product: O=C(F)N1CC=CC1Cl.OCF
Barrier: 34.7 kcal/mol
Reaction energy: -5.6 kcal/mol

Reactant: ClC1C=CCN1.O=C(F)OCF
Product: O[C@](F)(OCF)[C@@H]1C=CN[C@@H]1Cl
Barrier: 58.6 kcal/mol
Reaction energy: -7.9 kcal/mol

Reactant: CNOC/C=[O+]/[BH-]1CC1C#CF
Product: C=N.OC/C=[O+]/[BH-]1CC1C#CF
Barrier: 57.8 kcal/mol
Reaction energy: -15.7 kcal/mol